Calculated reactions (gas phase, electronic energies; relative to separate molecules; closed-shell steps only; machine-learned potential)

Start: COC1=NCOC1C
* CC1OCN(C)C1=O, activation energy 2.71 ± 0.02 eV  ([1,3] shift of a group)
* C=NC(OC)C(C)=O, activation energy 2.96 ± 0.02 eV
* C=C/C(=N\CO)OC, activation energy 3.10 ± 0.03 eV
* C=NC(C)(C=O)OC, activation energy 3.17 ± 0.02 eV
* C.COc1cocn1, activation energy 3.36 ± 0.02 eV  (loss of methane)

Start: ClC12CN1N2.O=C1OC(=O)C1=S
* O=C1OC(=O)C1([S-])[NH+]1N2CC21Cl, activation energy 0.31 ± 0.04 eV  (addition)
* O=C1OC(=O)C1([S-])C1(Cl)CN=[NH+]1, activation energy 0.55 ± 0.04 eV

Start: CC/C(S)=C/C(=O)Cl
* CCC(=S)/C=C(\O)Cl, activation energy 0.37 ± 0.02 eV  ([1,5] hydrogen shift)
* CCC(=S)C=C=O.Cl, activation energy 1.19 ± 0.02 eV  (loss of hydrogen chloride)

Start: CC1=C(Cl)[C@H](C)[C@@H]1C
* C/C=C(C)\C(Cl)=C\C, activation energy 1.63 ± 0.02 eV  (ring opening)
* C/C=C(C)/C(Cl)=C\C, activation energy 1.63 ± 0.02 eV  (ring opening)

Start: C=C(P)/N=N/Cl.COC1=CN1O
* CO[C@]12CC(P)=NN(Cl)[C@H]1N2O, activation energy 0.70 ± 0.04 eV  ([4+2] cycloaddition)

Start: CNC1=C(CF)OO1
* CNC(=O)C(=O)CF, activation energy 0.38 ± 0.09 eV  (ring opening)

Start: C#CN(C)C=C(C)C
* C=[C-]/[N+](C)=C\C(=C)C, activation energy 1.59 ± 0.03 eV  ([1,6] hydrogen shift)
* C[N+]1=CC(C)(C)C=[C-]1, activation energy 1.93 ± 0.02 eV  (ring closure (ring of 5))

Start: CC(N)C[SiH2]S
* CC(C)N.[SiH2]=S, activation energy 2.49 ± 0.02 eV
* C[C@H]1C[Si@@H](S)N1.[H][H], activation energy 2.66 ± 0.02 eV  (loss of hydrogen)
* C/C=C\[SiH2]S.N, activation energy 2.72 ± 0.02 eV  (loss of ammonia)
* C=CC[SiH2]S.N, activation energy 3.23 ± 0.02 eV  (loss of ammonia)
* CC=N.C[SiH2]S, activation energy 3.51 ± 0.02 eV
* N[C@@H]1C[Si@@H](S)C1.[H][H], activation energy 3.71 ± 0.02 eV  (loss of hydrogen)

Start: C=C(N)C(=O)F.CN(Br)CCl
* CN(CCl)CC(=[NH2+])C(=O)F.[Br-], activation energy 1.08 ± 0.09 eV  (substitution at nitrogen)
* CN(Br)C(Cl)C/C(N)=C(\O)F, activation energy 3.05 ± 0.04 eV  (addition)
* C=C(N)C(O)(F)CN(Br)CCl, activation energy 3.76 ± 0.03 eV  (addition)

Start: C1=CPOC1.CC#CC(=O)S
* CC#CC1(S)O[PH]12C=CCO2, activation energy 0.60 ± 0.03 eV  ([2+1] cycloaddition)
* CC1=C=C(S)O[C@H]2POC[C@@H]12, activation energy 1.45 ± 0.04 eV  ([4+2] cycloaddition)
* CC#CC(S)OP1C=CCO1, activation energy 1.45 ± 0.03 eV  (addition)
* CC#CC(=O)SC1CCOP1, activation energy 2.03 ± 0.09 eV  (addition)

Start: C#CS/C=C\C.NN=C1CNC1
* C=C(S/C=C\C)C1(N=N)CNC1, activation energy 1.13 ± 0.04 eV  (addition)
* C=C(S/C=C\C)N(N)C1=CNC1, activation energy 1.85 ± 0.04 eV  (addition)

Start: CCP(F)C(C)C(C)C
* C/C=P/C(C)C(C)C.F, activation energy 2.86 ± 0.03 eV  (loss of hydrogen fluoride)
* CC(C)C(C)CP(C)F, activation energy 5.37 ± 0.09 eV